Calculated barriers for different R in [R]CC(=O)F with formic acid (addition) (electronic energies, gas phase; relative to separate molecules; lowest routes found)

R = hydroxy: O=C(F)CO.O=CO → O=COC(O)(F)CO

barrier, kcal/mol
O=C(F)CCF.O=CO → O=COC(O)(F)CCF: 13.4 ± 0.7
CCCC(=O)F.O=CO → CCCC(O)(F)OC=O: 15.6 ± 0.6
CCC(=O)F.O=CO → CCC(O)(F)OC=O: 13.6 ± 0.6
O=C(F)Cc1ccc(Cl)cc1.O=CO → O=COC(O)(F)Cc1ccc(Cl)cc1: 13.9 ± 1.0
O=C(F)CCl.O=CO → O=COC(O)(F)CCl: 13.0 ± 0.6
O=C(O)CCC(=O)F.O=CO → O=COC(O)(F)CCC(=O)O: 13.8 ± 0.8
O=C(F)CO.O=CO → O=COC(O)(F)CO: 14.1 ± 0.6
NC(=O)CC(=O)F.O=CO → NC(=O)CC(O)(F)OC=O: 15.4 ± 0.7
CN(C)CC(=O)F.O=CO → CN(C)CC(O)(F)OC=O: 15.6 ± 0.7
CC(=O)F.O=CO → CC(O)(F)OC=O: 13.8 ± 0.5
CC(=O)CCC(=O)F.O=CO → CC(=O)CCC(O)(F)OC=O: 14.8 ± 0.8